Easiest reactions found, calculated (electronic energies, gas phase; reactants and products apart; ±0.8 kcal/mol)

Reactions of BrC1=CONC1.O=CCC#CF
1. O=CC=C=C(F)C1(Br)CNOC1; barrier 24 kcal/mol; reaction energy -43 kcal/mol
2. FC#C/C=C\O[C@H]1ONC[C@@H]1Br; barrier 32 kcal/mol; reaction energy -20 kcal/mol
3. O=CC/C(=C\F)C1ONC=C1Br; barrier 36 kcal/mol; reaction energy -55 kcal/mol
Reactions of O=C(CC(O)C(=O)O)CC(F)(F)F
1. C=C(O)CC(F)(F)F.O=CC(=O)O; barrier 44 kcal/mol; reaction energy 31 kcal/mol
2. O=C1O[C@](O)(CC(F)(F)F)C[C@H]1O; barrier 46 kcal/mol; reaction energy 1 kcal/mol
3. O=C1O[C@](O)(CC(F)(F)F)C[C@@H]1O; barrier 48 kcal/mol; reaction energy -1 kcal/mol
4. OC1C/C(=C/C(F)(F)F)OC1(O)O; barrier 56 kcal/mol; reaction energy 16 kcal/mol
5. O=C(O)[C@H]1C[C@](O)(CC(F)(F)F)O1; barrier 56 kcal/mol; reaction energy 12 kcal/mol
6. OC1=C(O)OC(O)(CC(F)(F)F)C1; barrier 58 kcal/mol; reaction energy 27 kcal/mol
7. O=C(O)C(O)/C=C(/O)CC(F)(F)F; barrier 69 kcal/mol; reaction energy 12 kcal/mol
8. O=C(CC(O)=C(O)O)CC(F)(F)F; barrier 80 kcal/mol; reaction energy 23 kcal/mol
9. O=C(CCO)CC(F)(F)F.O=C=O; barrier 82 kcal/mol; reaction energy -4 kcal/mol
Reactions of CN/N=C(\CO)OC(N)N
1. CN/N=C(/O)CO.N=CN; barrier 20 kcal/mol; reaction energy 11 kcal/mol
2. CNNC(=O)CO.N=CN; barrier 58 kcal/mol; reaction energy -3 kcal/mol
3. CN/N=C(\CO)OC=N.N; barrier 66 kcal/mol; reaction energy 19 kcal/mol
Reactions of CNC(F)=C=C1OCONS1
1. CNC(F)=C=C(OCO)S#N; barrier 24 kcal/mol; reaction energy -2 kcal/mol
2. C/N=C(\F)C#COCONS; barrier 38 kcal/mol; reaction energy 11 kcal/mol
3. C/N=C(F)/C=C1\OCONS1; barrier 39 kcal/mol; reaction energy -27 kcal/mol
4. C/N=C(F)/C=C1/OCONS1; barrier 39 kcal/mol; reaction energy -29 kcal/mol
5. CN=C=C=C1OCONS1.F; barrier 44 kcal/mol; reaction energy 12 kcal/mol
Reactions of CC(C)C(O)CC(=O)Cc1ccco1
1. C=C(O)Cc1ccco1.CC(C)C=O; barrier 39 kcal/mol; reaction energy 27 kcal/mol
2. CC(C)C(O)/C=C(\O)Cc1ccco1; barrier 55 kcal/mol; reaction energy 10 kcal/mol
Reactions of C#CCC(O)CC(=O)CC(C)(C)C
1. C=C=C.CC(C)(C)CC(=O)CC=O; barrier 51 kcal/mol; reaction energy 18 kcal/mol
2. C#CC/C=C/C(=O)CC(C)(C)C.O; barrier 58 kcal/mol; reaction energy 16 kcal/mol
Reactions of O=C(O)CC(=O)CC(O)[SiH3]
1. C=C(O)CC(O)[SiH3].O=C=O; barrier 29 kcal/mol; reaction energy 5 kcal/mol
2. O=C1C[C@H](O)O[SiH2][C@H](O)C1; barrier 46 kcal/mol; reaction energy -19 kcal/mol
3. O=C(O)C[C@H]1C[C@H](O)[SiH2]O1; barrier 47 kcal/mol; reaction energy -32 kcal/mol
4. O=C(O)C[C@]1(O)C[C@H]([SiH3])O1; barrier 53 kcal/mol; reaction energy 10 kcal/mol
5. O.O=C(O)CC(=O)/C=C/[SiH3]; barrier 55 kcal/mol; reaction energy 9 kcal/mol
6. O=C(O)/C=C(/O)CC(O)[SiH3]; barrier 60 kcal/mol; reaction energy 4 kcal/mol
Reactions of CN1CCOCC1F
1. CN1C=COCC1.F; barrier 38 kcal/mol; reaction energy 12 kcal/mol
2. C=CN(C)C(F)CO; barrier 86 kcal/mol; reaction energy 6 kcal/mol
3. C=C(F)N(C)CCO; barrier 93 kcal/mol; reaction energy 11 kcal/mol